Retro-[4+2] cycloaddition, calculated (electronic energies, gas phase; products apart; closed-shell steps only; ±3 kJ/mol)

(reaction energy; kJ/mol)
C1=CCOC2CCCC=12 | C#CC1=CCCC1.C=O | 19
CNNC1=CCOC(=O)N1 | C=CC(=N)NNC.O=C=O | -11
CC1=CNC(O)OC1 | C=C(C)C=N.O=CO | 23
C[SiH2]C1=C=CCCP1 | C#CC(=P)[SiH2]C.C=C | 122
CC1(S)C=C=NCN1CO | C/C(S)=C/C#N.C=NCO | -104
CC1OCN=C(Cl)N1O | C=N/C(Cl)=N/O.CC=O | 93
CO[C@H]1C(=O)O[C@@H]2N=C12 | CO/C=C1C=N\1.O=C=O | -55
CC1(Cl)NCN=C([SiH2]O)O1 | C=NC(=O)[SiH2]O.CC(=N)Cl | 113
CCN1COCC(C)=C1O | C=C(C)/C(O)=N/CC.C=O | 80
CC1CC=NP(C)O1 | C=C/N=P\C.CC=O | 218
CC1=CSC(=O)NC1C | C/C=C(/C)C=S.N=C=O | 114
CC1=C(F)CCCO1 | C=C.C=C(F)C(C)=O | 111